Hydrogen transfer between molecules: 12 computed examples (gas phase, electronic energies; relative to separate molecules; products in contact; closed-shell steps only)

(barrier, reaction energy; kcal/mol)
- CCN(S)CF.N#CC(=O)C=O → CCN([S-])CF.N#CC(=[OH+])C=O: 27.6 ± 2.2, 12.9 ± 2.2
- O=C(O)C1CO1.[CH2-][S+](C)C → C[S+](C)C.O=C([O-])C1CO1: -10.1 ± 0.7, -27.0 ± 0.7
- C=C=CS.O=[O+][O-] → C=C=C[S-].O=[O+]O: 12.0 ± 2.1, -7.3 ± 2.1
- NC(O)=C=CO.S=NCC#CS → S=NCC#C[S-].[NH2+]=C(O)/C=C/O: 0.5 ± 2.2, -39.5 ± 2.2
- CCN(S)CF.N#CC(=O)C=O → CCN([S-])CF.N#CC(=O)C=[OH+]: 27.4 ± 2.2, 12.2 ± 2.2
- C=C=Cc1cccs1.NO → C=C/C=C1\C=CC=[S+]1.[NH-]O: 39.6 ± 2.1, 20.7 ± 2.1
- C=C=Cc1cccs1.NO → C=C=CC1C=CC=[S+]1.N[O-]: 55.5 ± 2.1, 49.8 ± 2.1
- N=C=NCO.[CH2-][S+](C)C → C[S+](C)C.[N-]=C=NCO: -6.0 ± 0.6, -22.1 ± 0.6
- Br.C=C=CNC(C)=O → C=C/C=[NH+]/C(C)=O.[Br-]: 6.3 ± 0.6, -19.1 ± 0.6
- C=C=CC(=O)OC.CS → C=C/C=C(\[O-])OC.C=[SH+]: 45.5 ± 2.1, 32.2 ± 2.1
- C=C=CC(C)=O.CN(C)C → C=C/C=C(\C)[O-].C=[N+](C)C: 45.4 ± 2.1, 30.9 ± 2.1
- C=C=Cc1cccs1.NN → C=C/C=C1\C=CC=[S+]1.[NH-]N: 37.9 ± 2.1, 16.5 ± 2.1